Calculated start, saddle point and product (electronic energies, gas phase; ±0.03 eV)

N#Cc1ccc(/C=C/C2CC2)cc1 → C=C(C)/C=C/c1ccc(C#N)cc1

Start (Å)
C -1.80 2.76 -2.06
C -1.63 1.55 -2.94
C -0.45 2.07 -2.18
C 0.10 1.37 -1.01
C -0.14 0.09 -0.69
C 0.36 -0.63 0.48
C 1.14 -0.02 1.48
C 1.60 -0.75 2.57
C 1.27 -2.10 2.69
C 1.74 -2.85 3.82
N 2.12 -3.45 4.73
C 0.49 -2.72 1.71
C 0.05 -1.98 0.63
H -2.33 2.62 -1.13
H -1.92 3.72 -2.53
H -2.09 0.63 -2.61
H -1.64 1.70 -4.01
H 0.28 2.62 -2.76
H 0.74 1.96 -0.37
H -0.76 -0.50 -1.36
H 1.40 1.02 1.40
H 2.20 -0.27 3.33
H 0.24 -3.76 1.81
H -0.56 -2.47 -0.13

Saddle point (Å), 3.09 eV above the start
C -1.94 3.23 -1.36
C -1.44 1.36 -3.08
C -1.19 2.05 -1.85
C -0.45 1.33 -0.77
C -0.38 0.00 -0.66
C 0.30 -0.74 0.40
C 1.18 -0.13 1.31
C 1.79 -0.86 2.31
C 1.54 -2.23 2.42
C 2.18 -2.99 3.46
N 2.69 -3.61 4.30
C 0.68 -2.86 1.52
C 0.08 -2.11 0.52
H -1.65 3.66 -0.42
H -2.50 3.83 -2.06
H -2.07 1.81 -3.83
H -0.78 0.56 -3.37
H -0.51 2.91 -2.23
H 0.01 1.96 -0.02
H -0.90 -0.61 -1.40
H 1.40 0.93 1.23
H 2.47 -0.39 3.00
H 0.49 -3.92 1.60
H -0.59 -2.60 -0.18

Product (Å), -0.42 eV from the start
C -1.55 3.33 -1.64
C -1.52 1.30 -3.08
C -1.17 1.91 -1.94
C -0.39 1.23 -0.90
C -0.48 -0.08 -0.60
C 0.27 -0.78 0.45
C 1.16 -0.13 1.32
C 1.82 -0.84 2.31
C 1.61 -2.22 2.44
C 2.30 -2.95 3.47
N 2.86 -3.53 4.29
C 0.74 -2.87 1.58
C 0.08 -2.16 0.60
H -2.13 3.39 -0.72
H -2.13 3.77 -2.45
H -2.12 1.82 -3.82
H -1.20 0.29 -3.30
H -0.65 3.94 -1.49
H 0.27 1.87 -0.32
H -1.18 -0.68 -1.16
H 1.33 0.93 1.23
H 2.50 -0.33 2.98
H 0.58 -3.94 1.69
H -0.61 -2.67 -0.07

Bond lengths, start to saddle to product (Å; atoms in order): C1–C2 1.50, 2.58, 2.49; C3–H18 1.08, 1.16, 2.14; C1–H18 2.20, 1.70, 1.09


C=CC/C=C/C1CC1 → C=CC/C=C/CC=C

Start (Å)
C 1.76 -0.83 -2.50
C 2.14 -1.38 -1.15
C 1.81 0.08 -1.29
C 0.55 0.63 -0.74
C -0.27 0.03 0.12
C -1.56 0.62 0.62
C -1.55 0.82 2.11
C -2.38 0.21 2.95
H 0.78 -1.08 -2.87
H 2.52 -0.72 -3.25
H 1.44 -2.02 -0.66
H 3.18 -1.64 -0.99
H 2.65 0.76 -1.27
H 0.27 1.62 -1.12
H -0.00 -0.94 0.52
H -1.72 1.58 0.12
H -2.39 -0.03 0.36
H -0.79 1.49 2.50
H -3.14 -0.47 2.59
H -2.33 0.38 4.02

Saddle point (Å), 2.66 eV above the start
C 2.45 -1.47 -2.71
C 1.72 -0.86 -1.67
C 1.13 0.49 -1.68
C 0.11 0.92 -0.79
C -0.66 0.13 0.00
C -1.68 0.68 0.96
C -1.26 0.47 2.39
C -1.95 -0.25 3.28
H 2.72 -0.92 -3.60
H 2.92 -2.43 -2.54
H 1.33 -1.52 -0.90
H 2.45 -0.14 -1.08
H 1.56 1.20 -2.38
H -0.07 1.99 -0.76
H -0.54 -0.94 -0.01
H -1.81 1.74 0.77
H -2.65 0.19 0.80
H -0.34 0.95 2.69
H -2.87 -0.74 3.01
H -1.60 -0.37 4.29

Product (Å), -0.23 eV from the start
C 1.98 -1.59 -2.45
C 1.97 -0.81 -1.37
C 1.69 0.65 -1.39
C 0.50 1.07 -0.56
C -0.38 0.25 0.00
C -1.55 0.70 0.82
C -1.44 0.24 2.25
C -2.28 -0.61 2.84
H 1.77 -1.18 -3.43
H 2.21 -2.64 -2.39
H 2.19 -1.25 -0.40
H 2.57 1.19 -1.02
H 1.55 0.98 -2.42
H 0.37 2.14 -0.44
H -0.26 -0.82 -0.11
H -1.61 1.79 0.79
H -2.48 0.30 0.40
H -0.59 0.62 2.80
H -3.13 -1.01 2.30
H -2.14 -0.92 3.86

Bond lengths, start to saddle to product (Å; atoms in order): C1–C3 1.51, 2.58, 2.50; C2–H12 1.08, 1.18, 2.12; C3–H12 2.21, 1.58, 1.09


C[C@@H](O)N1CCO[C@@H]1N → CC=O.NC1NCCO1 (loss of acetaldehyde)

Start (Å)
C -2.26 0.80 0.49
C -1.29 -0.35 0.32
O -1.91 -1.43 -0.35
N -0.11 0.02 -0.46
C 0.62 1.21 0.01
C 1.62 0.67 1.05
O 1.62 -0.75 0.85
C 0.91 -1.00 -0.35
N 1.82 -0.86 -1.47
H -3.20 0.40 0.86
H -1.90 1.55 1.19
H -2.44 1.29 -0.47
H -1.02 -0.76 1.30
H -2.03 -1.14 -1.26
H -0.05 1.96 0.42
H 1.15 1.64 -0.83
H 2.62 1.07 0.89
H 1.31 0.85 2.07
H 0.46 -1.98 -0.25
H 2.57 -1.54 -1.38
H 1.33 -1.02 -2.33

Saddle point (Å), 1.73 eV above the start
C -2.14 0.56 1.06
C -1.52 -0.56 0.23
O -2.18 -0.92 -0.89
N -0.20 -0.12 -0.50
C 0.39 1.22 -0.34
C 1.50 0.99 0.70
O 1.59 -0.43 0.85
C 0.94 -1.01 -0.24
N 1.81 -1.00 -1.40
H -3.05 0.16 1.50
H -1.48 0.89 1.86
H -2.42 1.40 0.42
H -1.23 -1.38 0.90
H -0.96 -0.43 -1.35
H -0.37 1.92 -0.02
H 0.80 1.53 -1.29
H 2.45 1.40 0.36
H 1.25 1.40 1.68
H 0.58 -1.99 0.06
H 2.67 -1.47 -1.16
H 1.38 -1.50 -2.16

Product (Å), 0.42 eV from the start
C -3.20 -0.12 0.55
C -2.22 -1.21 0.26
O -1.86 -1.53 -0.85
N 0.24 0.59 -0.04
C 1.21 1.67 -0.20
C 2.32 1.18 0.71
O 2.27 -0.24 0.58
C 1.07 -0.61 -0.04
N 1.36 -1.05 -1.40
H -3.99 -0.50 1.20
H -2.68 0.67 1.08
H -3.63 0.26 -0.37
H -1.80 -1.72 1.14
H -0.39 0.55 -0.83
H 0.80 2.62 0.12
H 1.57 1.75 -1.23
H 3.31 1.53 0.42
H 2.12 1.45 1.75
H 0.60 -1.39 0.56
H 2.15 -1.68 -1.37
H 0.57 -1.58 -1.75

Bond lengths, start to saddle to product (Å; atoms in order): C2–N4 1.46, 1.58, 3.05; O3–H14 0.96, 1.39, 2.54; N4–H14 2.39, 1.19, 1.01